Lowest calculated barriers found (gas phase, electronic energies; relative to the pair in contact; products in contact; closed-shell steps only)

reactant: C=[O+]C.CC(=O)/C=C\OC(F)(F)F
product: C=O.CC(=O)/C=C\[O+]=C(F)F.CF
reaction energy: 163 ± 4 kJ/mol
barrier: 177 ± 4 kJ/mol

reactant: C=CC(=O)Cc1ccco1.O=N[O-]
product: C=CC(=O)C/C([O-])=C/C=C\ON=O
reaction energy: 45 ± 4 kJ/mol
barrier: 231 ± 4 kJ/mol

reactant: C=CC(=O)Cc1ccco1.O=N[O-]
product: C=C[C-]=O.O=NOCc1ccco1
reaction energy: 255 ± 4 kJ/mol
barrier: 305 ± 4 kJ/mol

reactant: C=CC(=O)Cc1ccc(N)cc1.O=[N+]=O
product: C=CC(=O)CC1=CC(ON=O)C(=[NH2+])C=C1
reaction energy: -87 ± 9 kJ/mol
barrier: 80 ± 9 kJ/mol

reactant: C=CC(=O)CC#N.O=[N+]=O
product: C=CC(=O)Cc1non[o+]1
reaction energy: 53 ± 3 kJ/mol
barrier: 163 ± 4 kJ/mol

reactant: C=CC(=O)CCC#N.O=[N+]=O
product: C=CC1=[O+]/C(=N\[N+](=O)[O-])CC1
reaction energy: -5 ± 3 kJ/mol
barrier: 53 ± 3 kJ/mol

reactant: C=CC(=O)CCC#N.O=[N+]=O
product: C=C/C(=C/CC#[NH+])O[N+](=O)[O-]
reaction energy: 80 ± 3 kJ/mol
barrier: 328 ± 3 kJ/mol

reactant: C=CC(=O)CC#N.C[C+](C)C
product: C=C/C(CC#N)=[O+]/C(C)(C)C
reaction energy: -18 ± 3 kJ/mol
barrier: 5 ± 3 kJ/mol

reactant: C=CC(=O)CC#N.C[C+](C)C
product: C=CC(=O)C/C(=N/C)[C+](C)C
reaction energy: 105 ± 3 kJ/mol
barrier: 483 ± 4 kJ/mol

reactant: C=CC(=O)CC#N.C[C+](C)C
product: C=CC(CC#N)(OC)[C+](C)C
reaction energy: 90 ± 3 kJ/mol
barrier: 498 ± 3 kJ/mol